Computed reactions, easiest found (gas phase, no zero-point energy; relative to the pair in contact; products in contact; machine-learned potential, ±0.6 kcal/mol)

reaction, reaction energy, barrier (kcal/mol)
O=C=CCCO.[C-]#N>>N#C/C([O-])=C\CCO  -17.3  5.3
O=C=CCCO.[C-]#N>>C#C[O-].N#CCCO  9.6  51.5